Calculated start, saddle point and product (electronic energies, gas phase; machine-learned potential, ±0.03 eV)

COCC(=O)CCC(=O)Br → Br.COCC(=O)CC=C=O (loss of hydrogen bromide)

Reactant (Å):
O -0.097 -1.346 0.829
C 0.233 -0.256 0.433
C 0.396 0.055 -1.042
C 0.250 -1.201 -1.889
C 0.316 -0.878 -3.353
O 1.182 -1.125 -4.115
C 0.512 0.911 1.367
O 0.348 0.627 2.717
C -1.013 0.521 3.096
Br -1.289 0.101 -3.970
H 1.367 0.528 -1.202
H -0.359 0.795 -1.319
H 1.053 -1.904 -1.676
H -0.703 -1.679 -1.674
H 1.550 1.213 1.218
H -0.117 1.756 1.048
H -1.028 0.383 4.172
H -1.494 -0.330 2.614
H -1.552 1.440 2.845

Transition state (Å), 1.79 eV above it:
O 0.092 -1.351 0.803
C 0.354 -0.243 0.410
C 0.541 0.064 -1.067
C 0.368 -1.235 -1.856
C 0.842 -1.158 -3.169
O 1.169 -1.133 -4.245
C 0.557 0.949 1.332
O 0.333 0.673 2.672
C -1.049 0.616 2.990
Br -2.232 -0.303 -3.128
H 1.511 0.541 -1.215
H -0.241 0.754 -1.399
H 0.743 -2.131 -1.360
H -0.780 -1.274 -2.128
H 1.601 1.257 1.228
H -0.064 1.778 0.967
H -1.117 0.393 4.049
H -1.556 -0.165 2.423
H -1.524 1.581 2.791

Product (Å), at 1.15 eV:
O 0.272 -1.333 0.834
C 0.550 -0.233 0.424
C 1.241 -0.019 -0.916
C 1.089 -1.229 -1.794
C 1.092 -1.152 -3.108
O 1.068 -1.075 -4.265
C 0.277 1.040 1.205
O -0.191 0.839 2.499
C -1.557 0.462 2.537
Br -2.363 -0.056 -1.630
H 2.292 0.185 -0.687
H 0.844 0.881 -1.389
H 1.071 -2.214 -1.350
H -1.192 -0.847 -1.831
H 1.211 1.603 1.270
H -0.423 1.641 0.606
H -1.831 0.393 3.585
H -1.718 -0.500 2.053
H -2.175 1.223 2.051

Bond lengths, start to saddle to product (Å; atoms in order): C4-H14 1.09, 1.18, 2.31; C5-Br10 1.98, 3.19, 3.91; Br10-H14 2.96, 2.01, 1.43